[R][SiH2]Cl with methanol: calculated barriers against R (electronic energies, gas phase; reactants and products apart; lowest routes found)

R = isopropenyl: C=C(C)[SiH2]Cl.CO → C=C(C)[SiH](Cl)OC.[H][H]

| R | barrier (eV) | reaction energy (eV) |
|---|---|---|
| isopropyl | 1.23 ± 0.02 | -1.01 ± 0.02 |
| chloromethyl | 1.34 ± 0.02 | -0.97 ± 0.02 |
| fluoromethyl | 1.35 ± 0.02 | -0.98 ± 0.02 |
| tert-butyl | 1.30 ± 0.02 | -1.00 ± 0.02 |
| acetoxy | 1.14 ± 0.02 | -1.06 ± 0.02 |
| methoxymethyl | 1.39 ± 0.02 | -0.98 ± 0.02 |
| methoxy | 1.32 ± 0.02 | -1.08 ± 0.02 |
| isopropenyl | 1.38 ± 0.02 | -1.01 ± 0.02 |
| H | 1.43 ± 0.01 | -0.96 ± 0.01 |
| fluoro | 1.24 ± 0.02 | -1.12 ± 0.02 |
| 2-furyl | 1.17 ± 0.03 | -1.00 ± 0.03 |
| methylsulfinyl | 1.12 ± 0.02 | -0.99 ± 0.02 |
| difluoromethyl | 1.12 ± 0.02 | -0.98 ± 0.02 |